Calculated reaction path (gas phase, electronic energies; ±0.6 kcal/mol)

CCC1(NO)OCC1=O → CCC(=N)OCC(=O)O

Reactant (Å):
C -0.681 1.390 1.673
C -0.586 1.182 0.167
C 0.159 -0.085 -0.202
N 1.533 0.011 0.200
O 2.251 -1.082 -0.387
O -0.440 -1.278 0.348
C -0.720 -1.876 -0.938
C -0.127 -0.650 -1.610
O 0.028 -0.257 -2.726
H -1.259 2.286 1.892
H 0.305 1.498 2.120
H -1.172 0.539 2.140
H -1.585 1.117 -0.265
H -0.092 2.027 -0.318
H 1.940 0.832 -0.237
H 2.467 -1.621 0.379
H -1.785 -2.035 -1.104
H -0.156 -2.794 -1.100

Transition state (Å), 48.6 kcal/mol above it:
C -0.802 1.610 1.706
C -0.526 1.233 0.255
C 0.183 -0.089 0.131
N 1.508 -0.224 0.367
O 1.929 -0.977 -1.329
O -0.569 -1.218 0.553
C -0.484 -1.954 -0.670
C 0.139 -0.809 -1.477
O -0.155 -0.311 -2.515
H -1.372 2.537 1.757
H 0.126 1.749 2.258
H -1.376 0.828 2.199
H -1.460 1.158 -0.305
H 0.083 1.991 -0.241
H 1.995 0.631 0.105
H 2.172 -1.892 -1.128
H -1.469 -2.230 -1.046
H 0.160 -2.831 -0.588

Product (Å), at -62.7 kcal/mol:
C -1.169 1.287 2.063
C -0.512 1.603 0.722
C 0.241 0.437 0.163
N 1.474 0.336 -0.118
O 1.426 -2.130 -2.609
O -0.584 -0.617 -0.047
C 0.035 -1.720 -0.668
C 0.406 -1.401 -2.111
O -0.193 -0.627 -2.792
H -1.702 2.160 2.436
H -0.422 1.003 2.804
H -1.877 0.469 1.961
H -1.274 1.881 -0.007
H 0.177 2.440 0.818
H 1.956 1.202 0.087
H 1.890 -2.572 -1.893
H -0.706 -2.516 -0.675
H 0.913 -2.032 -0.102

Changing bonds at start, saddle and product (Å; atoms numbered as listed): C3–C8 1.54, 1.76, 2.93; N4–O5 1.43, 1.90, 3.51; O5–C8 2.71, 1.80, 1.35